Calculated reactions and barriers (gas phase, no zero-point energy; products apart; closed-shell steps only; machine-learned potential, ±2 kJ/mol)

C[NH:1][C:2](C)(ON)[O:3]C → C/[N:1]=[C:2](\C)ON.C[OH:3] (loss of methanol): broken N1-H4, C2-O3; formed O3-H4; barrier 212 kJ/mol, reaction energy +46 kJ/mol

C[NH:1][C:2](C)(ON)[O:3]C → C/[N:1]=[C:2](/C)ON.C[OH:3] (loss of methanol): broken N1-H4, C2-O3; formed O3-H4; barrier 220 kJ/mol, reaction energy +56 kJ/mol

C[NH:1][C:2](C)(ON)[O:3][CH3:4] → C[C:2](ON)=[O:3].C[NH:1][CH3:4] (loss of dimethylamine): broken N1-C2, O3-C4; formed N1-C4; barrier 297 kJ/mol, reaction energy -21 kJ/mol

C[O:4][CH2:3]C[O:1][B:2](O)O → C1[O:1][CH2:3]1.C[O:4][B:2](O)O (fragmentation): broken O1-B2, C3-O4; formed O1-C3, B2-O4; barrier 283 kJ/mol, reaction energy +105 kJ/mol

CO[CH2:3][CH2:1][O:2]B(O)O → CO[CH:3]=[CH2:1].OB(O)[OH:2] (fragmentation): broken C1-O2, C3-H4; formed O2-H4; barrier 302 kJ/mol, reaction energy +69 kJ/mol

O[B:2](O)[O:1]CCO[CH3:3] → O[B:2](O)[CH2:3]OCC[OH:1] (rearrangement): broken O1-B2, C3-H4; formed O1-H4, B2-C3; barrier 315 kJ/mol, reaction energy +103 kJ/mol

C[O:3][CH2:2][CH2:1]OB(O)O → C[OH:3].OB(O)O[CH:1]=[CH2:2] (loss of methanol): broken C1-H4, C2-O3; formed O3-H4; barrier 318 kJ/mol, reaction energy +43 kJ/mol

CO[CH2:2]COB(O)[OH:1] → CO[CH:2]1COB(O)[O:1]1.[H:3][H:4] (loss of hydrogen): broken O1-H3, C2-H4; formed O1-C2, H3-H4; barrier 396 kJ/mol, reaction energy +79 kJ/mol

OB(O)O[CH2:1][CH2:2]O[CH3:3] → OB(O)O[CH3:1].[O+](=[CH2:2])[CH2-:3] (fragmentation): broken C1-C2, C3-H4; formed C1-H4; barrier 409 kJ/mol, reaction energy +298 kJ/mol